Computed reactions, easiest found (electronic energies, gas phase; reactants and products apart; closed-shell steps only)

From CC(C)(C)/C=C\OCC1CO1
- C=C1CO1.CC(C)(C)CC=O: barrier 2.50 ± 0.02 eV, energy change 0.45 ± 0.02 eV
- CC(=O)CO/C=C\C(C)(C)C: barrier 2.67 ± 0.09 eV, energy change -1.23 ± 0.02 eV

From CO.O=C(CCl)OP(=O)(O)O
- COC(O)(CCl)OP(=O)(O)O: barrier 1.65 ± 0.03 eV, energy change -0.48 ± 0.03 eV  (addition)
- COP(=O)(O)OC(=O)CCl.O: barrier 1.94 ± 0.03 eV, energy change -0.07 ± 0.03 eV
- O=P(O)(O)OC(O)(CO)CCl: barrier 3.59 ± 0.03 eV, energy change -0.48 ± 0.03 eV  (addition)

From CNSS.OCC[SiH3]
- CN([SiH2]CCO)SS.[H][H]: barrier 1.97 ± 0.03 eV, energy change -0.41 ± 0.02 eV
- CCO.CN([SiH3])SS: barrier 2.99 ± 0.03 eV, energy change -0.57 ± 0.02 eV

From FC/C=C/CCl.O=c1socc1F
- O=C1SOC[C@@]1(F)[C@@H](/C=C\F)CCl: barrier 1.73 ± 0.04 eV, energy change -0.79 ± 0.04 eV  (addition)
- O=C1SO[C@@H]([C@@H](/C=C\Cl)CF)[C@@H]1F: barrier 1.76 ± 0.04 eV, energy change -0.74 ± 0.04 eV  (addition)
- O=C1SO[C@@H]([C@@H](/C=C/Cl)CF)[C@@H]1F: barrier 1.78 ± 0.04 eV, energy change -0.75 ± 0.04 eV  (addition)
- O[C@@]1([C@H](/C=C\Cl)CF)SOC=C1F: barrier 1.98 ± 0.04 eV, energy change 0.06 ± 0.04 eV  (addition)
- C=C[C@@H](CCl)[C@@]1(F)C(=O)SO[C@H]1F: barrier 2.62 ± 0.04 eV, energy change -0.95 ± 0.04 eV
- FC[C@@H]1OC2=C(F)[C@H](OS2)[C@H]1CCl: barrier 2.68 ± 0.04 eV, energy change 2.03 ± 0.04 eV  ([4+2] cycloaddition)
- FC[C@H]1[C@@H]2OSC(=C2F)O[C@@H]1CCl: barrier 2.73 ± 0.04 eV, energy change 1.96 ± 0.04 eV  ([4+2] cycloaddition)
- O=C1SO[C@@H]2[C@H](F)C[C@H](CCl)[C@]12F: barrier 3.18 ± 0.04 eV, energy change -1.67 ± 0.04 eV